Easiest reactions found, calculated (electronic energies, gas phase; reactants and products apart; closed-shell steps only; from a machine-learned potential)

Reactions of Clc1ccc(C2=CC(c3ccco3)C2)cc1

| product | reaction energy (eV) | barrier (eV) |
|---|---|---|
| C=C(/C=C/c1ccco1)c1ccc(Cl)cc1 | -0.45 ± 0.05 | 1.22 ± 0.05 |

Reactions of C/N=C1\SC1=S.OCC1(F)N=N1

| product | reaction energy (eV) | barrier (eV) |
|---|---|---|
| C=N[C@@]1(N2N[C@@]2(F)CO)SC1=S | -0.57 ± 0.04 | 1.77 ± 0.04 |
| C/N=C1\SC(F)(CO)N=NC1=S | -1.66 ± 0.04 | 2.56 ± 0.04 |

Reactions of CC1CCCCB1CO

| product | reaction energy (eV) | barrier (eV) |
|---|---|---|
| C/C=C/CCCBCO | 1.18 ± 0.03 | 1.50 ± 0.03 |
| CC1CCCCCB1O | -1.91 ± 0.03 | 1.80 ± 0.03 |
| CCCCCCB1CO1 | -0.05 ± 0.03 | 1.88 ± 0.03 |
| CCCCC(C)B1CO1 | 0.00 ± 0.03 | 1.93 ± 0.03 |
| CB1CCCCC1CO | -0.19 ± 0.03 | 2.21 ± 0.03 |
| CB(CO)C1CCCC1 | 0.14 ± 0.03 | 2.29 ± 0.03 |

Reactions of O=C(O)C1=CCC1

| product | reaction energy (eV) | barrier (eV) |
|---|---|---|
| C=CC(=C)C(=O)O | -0.33 ± 0.01 | 1.50 ± 0.01 |
| C1=CCC1.O=C=O | -0.06 ± 0.01 | 3.11 ± 0.01 |
| OC(O)=C1C=CC1 | 1.23 ± 0.01 | 3.63 ± 0.01 |
| O.O=C=C1C=CC1 | 1.82 ± 0.01 | 4.17 ± 0.01 |

Reactions of C[C@@]12B[C@@H]1N2

| product | reaction energy (eV) | barrier (eV) |
|---|---|---|
| B=CC(C)=N | -0.49 ± 0.02 | 1.09 ± 0.02 |
| B=C(C)C=N | -0.31 ± 0.02 | 1.09 ± 0.02 |
| BC1(C)C=N1 | 0.09 ± 0.02 | 2.04 ± 0.02 |
| BC1N=C1C | -0.23 ± 0.02 | 2.08 ± 0.02 |
| CC1[BH-]2C=[N+]21 | -0.67 ± 0.02 | 2.88 ± 0.02 |

Reactions of CC[C@@]1(C)CS[C@H]1C

| product | reaction energy (eV) | barrier (eV) |
|---|---|---|
| C=CC(C)(CC)CS | 0.23 ± 0.02 | 2.50 ± 0.09 |

Reactions of CSC1=CCC1

| product | reaction energy (eV) | barrier (eV) |
|---|---|---|
| C=CC(=C)SC | -0.33 ± 0.02 | 1.55 ± 0.02 |
| C[S+]1[C-]=CCC1 | 1.63 ± 0.02 | 3.35 ± 0.09 |

Reactions of ClCC1=CCC1

| product | reaction energy (eV) | barrier (eV) |
|---|---|---|
| C=CC(=C)CCl | -0.40 ± 0.02 | 1.57 ± 0.02 |
| C=C1CCC1Cl | -0.14 ± 0.02 | 2.21 ± 0.02 |
| C=C1C=CC1.Cl | 0.79 ± 0.02 | 2.45 ± 0.02 |
| C#CCCl.C=C | 1.54 ± 0.02 | 3.47 ± 0.09 |
| C=C=CCCCl | 0.20 ± 0.02 | 3.96 ± 0.09 |
| ClCC1=CC=C1.[H][H] | 3.08 ± 0.02 | 4.22 ± 0.02 |

Reactions of C1=C(Oc2ccccc2)CC1

| product | reaction energy (eV) | barrier (eV) |
|---|---|---|
| C=CC(=C)Oc1ccccc1 | -0.40 ± 0.02 | 1.60 ± 0.02 |

Reactions of CCC/C(CO)=N/O

| product | reaction energy (eV) | barrier (eV) |
|---|---|---|
| C=C(CCC)N=O.O | 1.08 ± 0.02 | 2.19 ± 0.02 |
| C=C.C=C(CO)NO | 1.74 ± 0.02 | 2.74 ± 0.02 |
| CCCC(CO)N=O | 0.75 ± 0.02 | 3.55 ± 0.02 |
| C=O.CCC/C=N/O | 0.94 ± 0.02 | 4.18 ± 0.03 |

Reactions of CNC1NNC(=O)O1

| product | reaction energy (eV) | barrier (eV) |
|---|---|---|
| C/N=C\NNC(=O)O | 0.16 ± 0.02 | 2.14 ± 0.02 |
| CN.O=c1[nH]nco1 | 0.25 ± 0.02 | 2.27 ± 0.03 |
| C/N=C/NNC(=O)O | -0.11 ± 0.02 | 2.44 ± 0.02 |
| C/N=C/OC(=O)NN | 0.43 ± 0.02 | 2.58 ± 0.02 |
| CNC1NN=C(O)O1 | 0.59 ± 0.02 | 2.71 ± 0.03 |
| CNC(=O)NNC=O | -0.44 ± 0.02 | 3.12 ± 0.02 |

Reactions of CC1=CCCC(N)(Cl)C1=S

| product | reaction energy (eV) | barrier (eV) |
|---|---|---|
| CC1=CCCC(=N)C1(S)Cl | 0.48 ± 0.03 | 1.07 ± 0.03 |
| C[C@@]12CCC[C@@](Cl)(N1)C2=S | 0.88 ± 0.03 | 3.17 ± 0.09 |
| CC1=C([S-])C(=[NH2+])C(Cl)CC1 | 0.36 ± 0.03 | 3.47 ± 0.09 |
| C=C(N)Cl.C=CC(C)=C=S | 2.38 ± 0.03 | 3.48 ± 0.03 |